Calculated reactions (electronic energies, gas phase; relative to separate molecules; closed-shell steps only; machine-learned potential)

reaction, barrier (kcal/mol)
C1CO1.CPNC#CN >> CPNC#CNCCO  53.4 ± 0.6
C[C@@H](ON=S)[C@@H]1CS1 >> C[C@@H](SN=O)[C@@H]1CS1  36.2 ± 0.6
C[C@@H](ON=S)[C@@H]1CS1 >> C=CC1CS1.O=NS  45.7 ± 0.6
C[C@@H](ON=S)[C@@H]1CS1 >> C[C@@H](ON[S-])[C@@H]1C=[S+]1  49.3 ± 2.1
C[C@@H](ON=S)[C@@H]1CS1 >> C/C=C1/CS1.O=NS  54.8 ± 0.6
C[C@@H](ON=S)[C@@H]1CS1 >> C=C(S)C(C)ON=S  61.9 ± 2.1
CC(C)(S)CO.CC1(C)C=N1 >> CC(C)(C=N)SC(C)(C)CO  43.9 ± 2.1
C/C=C(/Br)C(=O)OC#N >> CC(N=C=O)C(Br)=C=O  25.0 ± 0.6
C=C(NC)[C@@]1(O)CCC[Si@@H]1F >> C=C(NC)[C@@H]1CCC[Si@@]1(O)F  39.9 ± 0.8
C=C(NC)[C@@]1(O)CCC[Si@@H]1F >> C=C(NC)C(=O)[SiH](F)CCC  87.6 ± 0.8
C=C(NC)[C@@]1(O)CCC[Si@@H]1F >> C=C(NC)C(O)CC/C=[SiH]\F  94.7 ± 0.8
C/C=N/[C@@H]1C(=O)[C@@H]1O >> C/C=N/C=C\O.[C-]#[O+]  19.5 ± 0.6
C/C=N/[C@@H]1C(=O)[C@@H]1O >> C[C@H]1N=C[C@@H](O)C1=O  29.1 ± 2.1
C/C=N/[C@@H]1C(=O)[C@@H]1O >> CC/N=C/C(=O)C=O  40.1 ± 0.6
C=C(CBr)C(=C)NN >> NNC1=C(CBr)CC1  41.6 ± 0.6
C=C(CBr)C(=C)NN >> C=C(CBr)/C(C)=N\N  54.1 ± 0.6
C=C(CBr)C(=C)NN >> C=C(CBr)C1(C)NN1  83.7 ± 0.6
C=C(CN)C(C)(N)C=N >> C=C1CN[C@@H](N)[C@@]1(C)N  40.3 ± 0.6
C=C(CN)C(C)(N)C=N >> C[C@]1(C=N)N[C@@]1(C)CN  75.3 ± 0.6
C=C(CN)C(C)(N)C=N >> C=C(CNC=N)C(C)N  81.9 ± 0.7
CC(=N)C(C)(N)/C(C)=N/O >> C=C1N(O)[C@@](C)(N)[C@@]1(C)N  50.7 ± 0.7
CN(C)C1(F)CS1 >> CN(C)/C(F)=C\S  44.1 ± 0.5
CN(C)C1(F)CS1 >> CN(C)C(F)C=S  44.1 ± 0.5
CN(C)C1(F)CS1 >> CN(C)/C(F)=C/S  44.4 ± 0.5
CN(C)C1(F)CS1 >> C=C(SF)N(C)C  48.9 ± 0.5
CN(C)C1(F)CS1 >> C/N=C(\F)CSC  63.3 ± 0.5
CNC#C[C@@H](O[C@@H]1NO1)SC >> CNC#CC(OC(N)=O)SC  43.4 ± 2.1
CNC#C[C@@H](O[C@@H]1NO1)SC >> C=S.CNC=C=COC1NO1  45.6 ± 0.8
CCSC#C[SiH2]C(C)=O >> C=C.CC(=O)[SiH2]C=C=S  42.1 ± 0.6
CCSC#C[SiH2]C(C)=O >> CCSC#C/[SiH]=C(\C)O  57.1 ± 0.6
CCSC#C[SiH2]C(C)=O >> C=C(O)[SiH2]C#CSCC  67.7 ± 0.6
CCSC#C[SiH2]C(C)=O >> C=C.CC(=O)[SiH2]C#CS  68.6 ± 2.1
CCSC#C[SiH2]C(C)=O >> C=C1OC(SCC)=C[SiH2]1  71.1 ± 0.6